Loss of methylamine: 5 computed examples (gas phase, no zero-point energy; products apart; closed-shell steps only; ±0.6 kcal/mol)

barrier, reaction energy in kcal/mol
- CNN(C)C(O)CO → C=NC(O)CO.CN: 75.4, 1.4
- N=C(CN)C(CO)CO → CN.N=C1OCC1CO: 99.0, 21.8
- CNC(C)(C)C(C)=C=O → C=C(C)C(C)=C=O.CN: 68.6, 15.9
- CNCC(C)CO → C=C(C)CO.CN: 70.2, 17.2
- CCO/C(N)=N/CCN → C=NC(=N)OCC.CN: 89.0, 30.4